Easiest reactions found, calculated (gas phase, no zero-point energy; relative to separate molecules; products apart, ions in contact; closed-shell steps only)

From C[C@H]1C(=C=O)[C@@H]1C(=O)N=O
1. C/C=C1\C=C(N=O)OC1=O; barrier 25.2 ± 2.1 kcal/mol   reaction energy -42.1 ± 2.1 kcal/mol
2. CC(=C=C=O)/C=C(\O)N=O; barrier 63.8 ± 2.1 kcal/mol   reaction energy -10.7 ± 2.1 kcal/mol

From CC1(C)CCC(C=S)C1
1. C=CC(C)(C)C/C=C\S; barrier 54.8 ± 0.6 kcal/mol   reaction energy +17.5 ± 0.6 kcal/mol

From Clc1ccc(C2=CC2)cc1.c1ccoc1
1. ClC1=C[C@H]2C(=C3C[C@H]3[C@H]3C=CO[C@H]32)C=C1; barrier 36.0 ± 2.3 kcal/mol   reaction energy -3.9 ± 1.1 kcal/mol
2. ClC1=CC(c2ccco2)C(C2=CC2)=CC1; barrier 55.8 ± 1.1 kcal/mol   reaction energy +5.3 ± 1.1 kcal/mol

From CCC(S)(CSC)N=O
1. CCC([S-])(CSC)[NH+]=O; barrier 23.6 ± 0.6 kcal/mol   reaction energy +12.2 ± 0.6 kcal/mol
2. CCC1(CSC)SN1O; barrier 41.1 ± 2.1 kcal/mol   reaction energy +2.8 ± 0.6 kcal/mol
3. CCC(S)(/C=[S+]/C)N[O-]; barrier 44.1 ± 0.6 kcal/mol   reaction energy +28.7 ± 2.1 kcal/mol
4. CCC(CSC)SN=O; barrier 59.7 ± 0.7 kcal/mol   reaction energy -4.2 ± 0.6 kcal/mol
5. CCCC(S)(N=O)SC; barrier 93.3 ± 2.2 kcal/mol   reaction energy -1.8 ± 0.6 kcal/mol

From Br.COCC1=CC1
1. C=C(CBr)COC; barrier 17.5 ± 0.5 kcal/mol   reaction energy -53.3 ± 0.5 kcal/mol
2. COCC1(Br)CC1; barrier 24.0 ± 0.5 kcal/mol   reaction energy -45.5 ± 0.6 kcal/mol
3. COC/C(C)=C/Br; barrier 29.4 ± 0.5 kcal/mol   reaction energy -53.6 ± 0.5 kcal/mol

From O.OC1=CC1
1. CC=C=O.O; barrier 23.9 ± 0.3 kcal/mol   reaction energy -42.7 ± 0.2 kcal/mol
2. C=C(O)CO; barrier 46.3 ± 0.2 kcal/mol   reaction energy -48.5 ± 0.2 kcal/mol

From CCOC(CSC)C(C)(C)N
1. CC(C)=N.CC[OH+][CH-]CSC; barrier 85.4 ± 0.8 kcal/mol   reaction energy +92.5 ± 0.8 kcal/mol

From CC[C@](N)(CN)[C@](C)(S)CF
1. CCC(=S)C(N)(CC)CN.F; barrier 64.4 ± 0.8 kcal/mol   reaction energy +2.7 ± 0.8 kcal/mol
2. CCC(N)(CN)/C(C)=C/F.S; barrier 65.4 ± 0.8 kcal/mol   reaction energy +16.1 ± 0.8 kcal/mol
3. CCC(N)(CN)/C(C)=C\F.S; barrier 67.3 ± 0.9 kcal/mol   reaction energy +16.7 ± 0.8 kcal/mol
4. C=C(CF)C(N)(CC)CN.S; barrier 68.8 ± 0.8 kcal/mol   reaction energy +18.7 ± 0.8 kcal/mol
5. CC(=S)CF.CCC(N)CN; barrier 71.0 ± 0.8 kcal/mol   reaction energy +17.6 ± 0.8 kcal/mol
6. C=N.CC[C@@H](N)[C@](C)(S)CF; barrier 99.0 ± 0.8 kcal/mol   reaction energy +22.1 ± 0.8 kcal/mol

From COO[C@]1(C)C[Si@@H](O)C1=S
1. CC(=O)C[SiH](O)C#[S+].C[O-]; barrier 26.1 ± 2.1 kcal/mol   reaction energy +2.7 ± 2.1 kcal/mol
2. COS[C][SiH](O)CC(C)=O; barrier 30.0 ± 2.1 kcal/mol   reaction energy -46.5 ± 0.7 kcal/mol
3. CC1=C[SiH](O)C1=S.COO; barrier 54.0 ± 0.7 kcal/mol   reaction energy +11.4 ± 0.7 kcal/mol

From CC(C)(C)C(C=[OH+])c1ccccc1
1. CC(C)(C)C(O)[CH+]c1ccccc1; barrier 15.8 ± 0.6 kcal/mol   reaction energy +5.0 ± 0.5 kcal/mol
2. C.C[C+](C)C([C]O)c1ccccc1; barrier 86.6 ± 0.5 kcal/mol   reaction energy +66.1 ± 0.6 kcal/mol

From C1=C(c2ccncc2)C1.O=[O+][O-]
1. c1cc([C@]23C[C@H]2OOO3)ccn1; barrier -0.1 ± 1.0 kcal/mol   reaction energy -72.5 ± 1.0 kcal/mol
2. C1=N[C@H]2OOO[C@H]2C(C2=CC2)=C1; barrier 13.6 ± 1.1 kcal/mol   reaction energy -25.7 ± 1.1 kcal/mol
3. C1=C[C@]2(C3=CC3)OOO[C@@H]2C=N1; barrier 14.6 ± 1.2 kcal/mol   reaction energy -16.8 ± 1.1 kcal/mol

From COc1ccc(C2=CC2)cc1.O
1. COc1ccc([C@H]2C[C@@H]2O)cc1; barrier 49.4 ± 0.5 kcal/mol   reaction energy -31.6 ± 0.5 kcal/mol
2. COC1=C[C@H](O)[C@@H](C2=CC2)C=C1; barrier 72.5 ± 0.5 kcal/mol   reaction energy +23.7 ± 0.5 kcal/mol
3. COC1=CC/C(=C2\CC2O)C=C1; barrier 72.7 ± 0.5 kcal/mol   reaction energy +8.0 ± 0.5 kcal/mol